Easiest reactions found, calculated (gas phase, electronic energies; reactants and products apart)

C=C1C(Cl)=NON[Si]1(S)NC
- C=C1C(Cl)=NNO[Si]1(S)NC: reaction energy -1.45 ± 0.03 eV; activation energy 0.93 ± 0.10 eV
- C=C1C(Cl)=N[NH+](O)[Si]1([S-])NC: reaction energy -0.77 ± 0.03 eV; activation energy 0.96 ± 0.09 eV
- C=C1C(Cl)=NO[Si]1(NC)NS: reaction energy -1.76 ± 0.03 eV; activation energy 1.29 ± 0.03 eV

C=CC(CCl)(ON)SS
- CC1S(=S)C1(CCl)ON: reaction energy 0.20 ± 0.03 eV; activation energy 1.27 ± 0.03 eV
- [O-][NH2+]C/C=C(\CCl)SS: reaction energy 0.64 ± 0.03 eV; activation energy 1.46 ± 0.03 eV  ([2,3] sigmatropic shift)
- C/C=C(\CCl)SS.N=O: reaction energy 0.99 ± 0.03 eV; activation energy 2.02 ± 0.03 eV

C=C(C)SS.CNSCS
- CNCC(C)(SS)SCS: reaction energy -1.04 ± 0.03 eV; activation energy 1.74 ± 0.03 eV
- CNSCSC(C)(C)SS: reaction energy -0.95 ± 0.03 eV; activation energy 1.77 ± 0.03 eV  (addition)
- CC(CN(C)SCS)SS: reaction energy -0.78 ± 0.03 eV; activation energy 1.94 ± 0.03 eV  (addition)
- CN(SCS)C(C)(C)SS: reaction energy -0.80 ± 0.03 eV; activation energy 2.21 ± 0.03 eV  (addition)

C=N[Si](C)(C)CN
- C[Si]1(C)CNCN1: reaction energy -0.51 ± 0.02 eV; activation energy 1.97 ± 0.02 eV
- C=N.CN=[Si](C)C: reaction energy 2.00 ± 0.02 eV; activation energy 2.47 ± 0.02 eV
- CN1C(N)[Si]1(C)C: reaction energy 0.92 ± 0.02 eV; activation energy 2.52 ± 0.02 eV
- C[Si]1(C)CNC=N1.[H][H]: reaction energy 0.25 ± 0.02 eV; activation energy 3.12 ± 0.02 eV  (loss of hydrogen)
- C#N.C[SiH](C)CN: reaction energy 1.05 ± 0.02 eV; activation energy 3.20 ± 0.02 eV  (loss of hydrogen cyanide)
- C=N[Si](C)(N)CC: reaction energy -1.04 ± 0.02 eV; activation energy 3.45 ± 0.02 eV
- C.C=N[Si](=C)CN: reaction energy 2.39 ± 0.02 eV; activation energy 4.07 ± 0.02 eV  (loss of methane)

CC(=O)O[C@H]1CCC[C@H]1N=[N+]=[N-]
- CC(=O)OC1C=NCCC1.N#N: reaction energy -2.07 ± 0.04 eV; activation energy 1.68 ± 0.09 eV  (loss of nitrogen)
- C[C@]12O[C@H]3CCC[C@H]3N1O2.N#N: reaction energy -0.23 ± 0.04 eV; activation energy 2.17 ± 0.09 eV  (loss of nitrogen)
- CC[C@H](OC(C)=O)[C@H]1C=NN=N1: reaction energy 0.33 ± 0.04 eV; activation energy 4.23 ± 0.09 eV

N#COC1CN1.O=c1[nH]c(P)cs1
- N=C(Oc1nc(P)cs1)OC1CN1: reaction energy -0.55 ± 0.04 eV; activation energy 0.77 ± 0.04 eV  (addition)